Isomers, calculated energies in kcal/mol (gas phase, electronic energies; best shapes found; machine-learned potential, ±0.7 kcal/mol)

| isomer | energy |
|---|---|
| C#CC1(C=O)C=C(N)CC1 | 0.0 |
| C#CC(C=O)(C=C=N)CC | 26.2 |
| C=C1C(=C=N)C1(C=O)CC | 30.1 |
| C#CC(C#CN)(C=O)CC | 39.0 |
| C#C[C@]1(CC)C(=C=N)[C@H]1O | 50.3 |